Addition, calculated (gas phase, electronic energies; relative to separate molecules; closed-shell steps only)

(barrier, reaction energy; kcal/mol)
- C=C(Cl)C(=S)S.O=c1[nH]c(F)ns1 → C/C(Cl)=C(/S)Sn1c(F)nsc1=O: 47.0 ± 0.9, -8.2 ± 0.9
- BC1=CNCN1.CCC(O)(O)P → B[C@@H]1NCN[C@H]1O[C@@](O)(P)CC: 36.6 ± 0.8, -1.3 ± 0.8
- C#CC(C)N1OS1.CC/C=N/CC → C=C(CC/N=C/CC)C(C)N1OS1: 82.5 ± 2.2, -34.8 ± 0.9
- C=Nc1onnc1F.CC1=CCB1O → CC1=[B-](O)CC1C/N=C1\ON=[N+]=C1F: 21.3 ± 2.2, +20.2 ± 2.2
- C#CCN(C)C.OP1CCC1=S → CN(C)C/C=C/OP1CCC1=S: 52.7 ± 0.8, -26.6 ± 0.8
- C/C=C/CBr.O=C(O)SCO → CCC(CBr)OC(=O)SCO: 38.5 ± 0.8, -15.1 ± 0.8
- C=C(C)OC#N.C=C(S)B(C)O → C=C(S)B(C)OC(C)(C)OC#N: 49.9 ± 0.9, -18.0 ± 0.8
- ClC=C=C1CN1.NCc1ncc[nH]1 → NCC1=NC(/C(=C/Cl)[C-]2C[NH2+]2)C=N1: 43.0 ± 0.9, +10.0 ± 0.9
- CP1CC(=S)S1.OCSC#CS → CP1CC(S)(C(=C=S)SCO)S1: 14.9 ± 0.8, -25.7 ± 0.9
- CC(O)CBr.O/C=C/CBr → C[C@@H](CBr)O[C@@H](O)CCBr: 47.9 ± 0.7, -20.4 ± 0.7
- NC(O)SNO.NC/C(O)=C/Cl → NC[C@@H](O)[C@H](Cl)N(O)S[C@H](N)O: 58.3 ± 2.2, -14.6 ± 0.8
- C=C(F)NO.O=C1CC=C1F → O=C1C[C@@H](C/C(F)=N\O)[C@@H]1F: 28.1 ± 0.8, -38.4 ± 0.8
- C/C=C\CCCl.SN1CCSC1 → CCC(CCCl)SN1CCSC1: 36.5 ± 0.9, -24.2 ± 0.8
- C=CCSP.CP1=NC=1F → CP1C(F)N1C/C=C/SP: 35.9 ± 0.7, -21.5 ± 0.8
- FC1C=N1.N#C/N=C/CN → N=C(/N=C/CN)N1C=C1F: 52.9 ± 0.8, +27.2 ± 0.7